CSC(=O)CO with 6 partners: lowest computed barriers found (electronic energies, gas phase; reactants and products apart; ±0.6 kcal/mol)

| partner | products | barrier (kcal/mol) | reaction energy (kcal/mol) |
|---|---|---|---|
| hydrogen bromide | CSC(O)(Br)CO | 13 | -2 |
| formic acid | CSC(O)(CO)OC=O | 15 | 4 |
| dimethylamine | CN(C)C(=O)CO.CS | 18 | -9 |
| nitrone | CSCN(C)OC(=O)CO | 20 | -20 |
| methanol | COC(O)(CO)SC | 38 | -4 |
| ethanol | CCOC(O)(CO)SC | 38 | -1 |